Calculated reactions, lowest barriers found (gas phase, no zero-point energy; reactants and products apart; machine-learned potential)

{"reactant": "C#CC1(N)CN1O", "reactions_kcal_mol": [{"product": "C=C=C(N)CN=O", "reaction_energy": -10.0, "barrier": 27.8, "error": 0.5}, {"product": "C#CC(=N)CNO", "reaction_energy": -14.9, "barrier": 37.0, "error": 0.5}, {"product": "C#C[C-](N)[N+](=C)O", "reaction_energy": 12.4, "barrier": 39.9, "error": 2.1, "type": "ring opening"}, {"product": "NC1=C=CN(O)C1", "reaction_energy": -3.1, "barrier": 47.0, "error": 0.5, "type": "[1,3] shift of a group"}, {"product": "NC12CN1/C2=C\\O", "reaction_energy": -26.0, "barrier": 58.6, "error": 2.1}, {"product": "C#CC(=[NH2+])CN[O-]", "reaction_energy": 15.2, "barrier": 62.2, "error": 2.1}, {"product": "C#CC1(N)C=N1.O", "reaction_energy": -13.5, "barrier": 64.5, "error": 0.5, "type": "loss of water"}, {"product": "C=C1ON2CC12N", "reaction_energy": -14.4, "barrier": 72.7, "error": 0.6}]}

---

{"reactant": "CNC(C)(C)C(C)(N)Cl", "reactions_kcal_mol": [{"product": "CNC(C)(C)C(C)=N.Cl", "reaction_energy": 15.8, "barrier": 23.1, "error": 0.6, "type": "loss of hydrogen chloride"}, {"product": "C=C(C)C(C)(N)Cl.CN", "reaction_energy": 19.7, "barrier": 69.4, "error": 0.6, "type": "loss of methylamine"}, {"product": "C=C(N)C(C)(C)NC.Cl", "reaction_energy": 20.7, "barrier": 79.9, "error": 0.6, "type": "loss of hydrogen chloride"}]}

---

{"reactant": "C=NC(C)=S.CCC=C=N", "reactions_kcal_mol": [{"product": "CCC1CN=C(C)SC1=N", "reaction_energy": -56.1, "barrier": 15.7, "error": 0.7, "type": "[4+2] cycloaddition"}, {"product": "C=NC(C)(S)C(=N)/C=C\\C", "reaction_energy": -24.3, "barrier": 31.0, "error": 0.7, "type": "addition"}, {"product": "C/C=C\\C#N.C/N=C(/C)S", "reaction_energy": -27.8, "barrier": 34.3, "error": 0.7}, {"product": "C/C(S)=N/CCCC=C=N", "reaction_energy": -22.0, "barrier": 39.0, "error": 0.7, "type": "addition"}]}